Calculated relative energies of isomers, kcal/mol (gas phase, electronic energies; best shapes found; from a machine-learned potential)

CN(C)c1cc(ON=O)no1  0.0
CN(C)c1cc([N+](=O)[O-])no1  4.5 ± 0.8
CN(C)C(=O)C1N=C1[N+](=O)[O-]  15.2 ± 0.8
CN(C)c1cc(=[N+]=O)n([O-])o1  35.1 ± 0.8

---

CC1=C(C#N)C(O)PCC1  0.0
C/C(=C\C#N)CCPC=O  11.3 ± 0.7
C[C@@H]1CCP[C@H]2O[C@@]12C#N  17.3 ± 0.7
CC1=CCPC(O)C1=C=N  24.0 ± 0.7
CC(=C=C=N)CCPC=O  50.1 ± 0.7

---

CC(=O)Nc1cc(C(N)=O)on1  0.0
C/C(O)=N\c1cc(C(N)=O)on1  10.1 ± 0.8
CC(=O)Nc1cc(C(=N)O)on1  11.7 ± 0.8
CC(=O)/N=c1\cc(C(N)=O)o[nH]1  25.1 ± 0.8

---

C[C@@H]1C(F)=NC[C@@H]1C  0.0
C=N/C(F)=C(/C)CC  20.5 ± 0.6
C[C@H]1CN[C@@]2(F)C[C@@H]12  21.6 ± 0.6
C[C@H]1CN2[C@@H](F)[C@]12C  41.7 ± 0.6

---

CSc1cc(-c2ccco2)no1  0.0
C=C=CC(=O)c1cc(SC)on1  28.0 ± 0.8
CSc1cc(C=C=CC=O)no1  28.7 ± 0.9

---

CC1CCPO1  0.0
C/C=C\CPO  9.4 ± 0.4
C/C=C/CPO  11.2 ± 0.4
C=CCCPO  13.8 ± 0.4
CC(=O)CCP  14.3 ± 0.4
CC(O)CC=P  27.9 ± 0.4

---

N#CCc1cc(C=O)on1  0.0
N#C/C=C1\C=C(C=O)ON1  22.4 ± 0.7
O=Cc1cc(C2C=N2)no1  41.8 ± 0.7
O=C=C1ON=C2C[C]NC12  80.0 ± 0.7

---

CCC(=O)/C=C(/C)O  0.0
CC/C(O)=C\C(C)=O  10.6 ± 0.3
C/C=C(O)\C=C(\C)O  18.6 ± 0.3
C=C(O)/C=C(\O)CC  19.1 ± 0.3
C=C/C(O)=C\C(C)O  29.4 ± 0.3
C[C@@H]1C(O)=C[C@@]1(C)O  32.6 ± 0.3

---

CO/C=C(\N)C(C)=N  0.0
C=C(N)/C(N)=C/OC  4.5 ± 0.6
COC1CC(N)=C1N  13.5 ± 0.6
CO/C=C(\[NH-])C(C)=[NH2+]  29.4 ± 2.1

---

Sc1cc(-c2ccccc2)no1  0.0
S=C1CC(c2ccccc2)=NO1  4.2 ± 0.8
S=c1cc(-c2ccccc2)[nH]o1  6.8 ± 0.8